Loss of hydrogen bromide, calculated (gas phase, no zero-point energy; products apart; closed-shell steps only; machine-learned potential, ±0.6 kcal/mol)

(barrier, reaction energy; kcal/mol)
C[C@@H](CO)C[C@@H](Cl)Br → Br.CC(/C=C\Cl)CO: 54.1, 18.9
CC1(C)C=CC(Br)(Br)C1 → Br.CC1(C)C=CC(Br)=C1: 39.1, 16.8
CC(Br)P(C)S → Br.CC=P(C)=S: 31.5, 20.7
CC[C@@H]1[C@H](Br)[C@@H]1Br → Br.CCC1C=C1Br: 94.2, 42.4
C=C(Cl)CC(O)Br → Br.C=C(Cl)/C=C/O: 42.9, 17.5
OCCC1OCNN=C1CBr → Br.C=C1N=NCOC1CCO: 39.4, 26.8